Calculated barriers (electronic energies, gas phase; ±0.5 kcal/mol)

NC(O)CF
1. N.O=CCF; activation energy 41.5 kcal/mol
2. N=CCF.O; activation energy 60.9 kcal/mol
3. N/C=C\F.O; activation energy 62.4 kcal/mol
4. F.NC1CO1; activation energy 68.3 kcal/mol
5. CC(N)=O.F; activation energy 68.5 kcal/mol
6. C=C(N)O.F; activation energy 71.7 kcal/mol
7. NC(=O)CF.[H][H]; activation energy 79.9 kcal/mol


NC(O)CC=O
1. C=CO.NC=O; activation energy 34.4 kcal/mol
2. N.O=CCC=O; activation energy 41.6 kcal/mol
3. C=CO.N=CO; activation energy 43.4 kcal/mol
4. N=CCC(O)O; activation energy 45.0 kcal/mol
5. N[C@@H]1C[C@@H](O)O1; activation energy 53.6 kcal/mol
6. O[C@@H]1C[C@@H](O)N1; activation energy 57.5 kcal/mol
7. O[C@@H]1C[C@H](O)N1; activation energy 58.2 kcal/mol
8. N=CCC=O.O; activation energy 58.5 kcal/mol
9. NC(O)/C=C\O; activation energy 75.8 kcal/mol


CSCC(N)(O)CCO
1. CSCC(=O)CCO.N; activation energy 38.7 kcal/mol
2. CSCC(=N)CCO.O; activation energy 54.7 kcal/mol
3. CSC/C(O)=C\CO.N; activation energy 72.2 kcal/mol
4. CSC.NC(=O)CCO; activation energy 73.3 kcal/mol
5. C=CC(N)(O)CSC.O; activation energy 73.6 kcal/mol
6. C=O.CSCC(C)(N)O; activation energy 93.9 kcal/mol
7. CCO.CSCC(=N)O; activation energy 97.9 kcal/mol


CC(N)(O)[Si](C)(C)C
1. CC(=O)[Si](C)(C)C.N; activation energy 40.5 kcal/mol
2. C=C(N)[Si](C)(C)C.O; activation energy 48.5 kcal/mol
3. CC(=N)[Si](C)(C)C.O; activation energy 49.9 kcal/mol
4. C.CC1(N)O[Si]1(C)C; activation energy 66.0 kcal/mol
5. [CH2-]C([NH3+])(O)[Si](C)(C)C; activation energy 68.6 kcal/mol
6. C.C[Si](C)(C)C(N)=O; activation energy 73.3 kcal/mol
7. C=C(O)[Si](C)(C)C.N; activation energy 74.2 kcal/mol
8. C.C[Si](C)(C)C(=N)O; activation energy 93.4 kcal/mol